Calculated barriers (electronic energies, gas phase; relative to separate molecules; closed-shell steps only; ±0.8 kcal/mol)

reaction, barrier (kcal/mol)
C=CC1C(=O)N1C=O>>C=CC(=C=O)/N=C\O  26
C=CC1C(=O)N1C=O>>C/C=C\C(=O)N=C=O  30
C=CC1C(=O)N1C=O>>O=C/N=C1/C=CCO1  32
C=CC1C(=O)N1C=O>>C=C=CC(=O)/N=C\O  37
C=CC1C(=O)N1C=O>>C/C=C/C(=O)N=C=O  42
C=NC(=O)Cc1ccc(C)cc1>>C#N.Cc1ccc(CC=O)cc1  77
C=NC(=O)Cc1ccc(OC)cc1>>COC1=CC=C2CC3=NC[C@@H]1[C@@H]2O3  88
C=P.COC(=O)c1ccccc1>>COC(=O)C1=C[C@@H]2C=C[C@H]1CP2  18
C=P.COC(=O)c1ccccc1>>COC(=O)[C@]12C=C[C@H](C=C1)CP2  20
C=P.COC(=O)c1ccccc1>>COC1=C2C=CC=CC2CPO1  30
C=P.COC(=O)c1ccccc1>>COC1=C2C=CC=CC2PCO1  36
C=P.COC(=O)c1ccccc1>>C=PC1(C(=O)OC)C=CCC=C1  46
C=P.COC(=O)c1ccccc1>>C=POC(OC)c1ccccc1  49
CS(=O)/C=C\Cl>>[CH2-][S+](O)/C=C\Cl  54
CS(=O)/C=C\Cl>>C=CCl.C=S=O  80
C=CCC(=O)/N=C/C1CO1>>C=CC[C@@H](N=C=O)[C@H]1CO1  28
C=CCC(=O)/N=C/C1CO1>>C=CCC(=O)N=C=CCO  74
CBC.OB(O)c1ccccc1>>CB(C)C1C=C(B(O)O)C=CC1  23
CBC.OB(O)c1ccccc1>>CB(C)C1(B(O)O)C=CC=CC1  26
CBC.OB(O)c1ccccc1>>CB(C)C1(B(O)O)C=CCC=C1  43
CBC.OB(O)c1ccccc1>>CB(C)[C@H]1C=C[C@H](B(O)O)C=C1  44
CBC.OB(O)c1ccccc1>>CB[C@@H]1C(B(O)O)=CC=C[C@@H]1C  47
CBC.OB(O)c1ccccc1>>CBCC1C=CCC=C1B(O)O  67
COC(=O)/C=N/C(=O)CCCO>>COC(=O)/C=N/C1(O)CCCO1  39
COC(=O)/C=N/C(=O)CCCO>>COC(=O)/C=[NH+]/C([O-])=C/CCO  61
COC(=O)/C=N/C(=O)CCCO>>C=O.O=C/C=N/C(=O)CCCO  82
COC(=O)/C=N/C(=O)CCCO>>C=O.CCC(=O)/N=C/C(=O)OC  97